Lowest calculated barriers found (gas phase, electronic energies; products apart; ±0.6 kcal/mol)

Reactant: CC1(C)CC=NC(=O)O1
Product: C=CN=C=O.CC(C)=O
Reaction energy: 19.9 kcal/mol
Barrier: 45.8 kcal/mol

Reactant: CC1(C)CC=NC(=O)O1
Product: C=C(C)C/C=N\C(=O)O
Reaction energy: 8.2 kcal/mol
Barrier: 52.7 kcal/mol

Reactant: CC1(C)CC=NC(=O)O1
Product: CC(C)(O)/C=C\N=C=O
Reaction energy: 9.4 kcal/mol
Barrier: 62.4 kcal/mol

Reactant: CC1(C)CC=NC(=O)O1
Product: CC(C)=C/C=N\C(=O)O
Reaction energy: 3.2 kcal/mol
Barrier: 68.4 kcal/mol

Reactant: CC1(C)CC=NC(=O)O1
Product: CC(=O)CC(C)N=C=O
Reaction energy: -4.8 kcal/mol
Barrier: 72.0 kcal/mol

Reactant: CC1(C)CC=NC(=O)O1
Product: CC1(C)C=CN=C(O)O1
Reaction energy: 4.1 kcal/mol
Barrier: 81.4 kcal/mol

Reactant: CC1(C)COC(C)(Cl)O1
Product: C=C1OCC(C)(C)O1.Cl
Reaction energy: 22.6 kcal/mol
Barrier: 25.5 kcal/mol

Reactant: CC1(C)COC(C)(Cl)O1
Product: C=C(C)COC(C)(O)Cl
Reaction energy: 17.1 kcal/mol
Barrier: 64.0 kcal/mol

Reactant: CC1(C)COC(C)(Cl)O1
Product: C=C(Cl)OC(C)(C)CO
Reaction energy: 27.2 kcal/mol
Barrier: 82.9 kcal/mol